Lowest calculated barriers found (electronic energies, gas phase; relative to separate molecules; products in contact; from a machine-learned potential)

Start: ClCc1ccco1
1. C=C1OC=CC1Cl; Ea = 47.8 ± 0.5 kcal/mol; energy change +15.7 ± 0.5 kcal/mol
2. C=C1C=CC(Cl)O1; Ea = 53.0 ± 0.5 kcal/mol; energy change +10.3 ± 0.5 kcal/mol
3. O/C=C\C=C=CCl; Ea = 82.8 ± 0.5 kcal/mol; energy change +37.0 ± 0.5 kcal/mol
4. Cl/C=C1\C=CCO1; Ea = 86.9 ± 0.5 kcal/mol; energy change +15.2 ± 0.5 kcal/mol
5. Cl/C=C1/C=CCO1; Ea = 90.1 ± 0.5 kcal/mol; energy change +14.6 ± 0.5 kcal/mol
6. O=CC=C=CCCl; Ea = 90.9 ± 0.5 kcal/mol; energy change +29.6 ± 0.5 kcal/mol
7. C=C=CC(=O)CCl; Ea = 91.3 ± 0.5 kcal/mol; energy change +27.3 ± 0.5 kcal/mol
8. O=CCC=C=CCl; Ea = 113.3 ± 2.1 kcal/mol; energy change +35.4 ± 0.5 kcal/mol
Start: C=P.Fc1ccc(CCl)cc1
1. F[C@@]12C=C[C@@](CCl)(C=C1)PC2; Ea = 18.0 ± 0.8 kcal/mol; energy change -9.2 ± 0.8 kcal/mol
2. C=P[C@H]1C=C(F)C=C[C@@H]1CCl; Ea = 44.3 ± 0.8 kcal/mol; energy change +6.7 ± 0.8 kcal/mol
3. C=PC1(CCl)C=CC(F)=CC1; Ea = 44.4 ± 0.8 kcal/mol; energy change +7.2 ± 0.8 kcal/mol
Start: C=C/C=C/OC.N#Cc1ccc(CCl)cc1
1. CO/C=C/[C@H]1C[C@@]2(CCl)C=C[C@]1(C#N)C=C2; Ea = 33.0 ± 1.1 kcal/mol; energy change +6.2 ± 1.1 kcal/mol
2. C/C=C\[C@H](OC)[C@@H](Cl)c1ccc(C#N)cc1; Ea = 45.9 ± 2.3 kcal/mol; energy change -19.5 ± 1.1 kcal/mol
Start: CCC(C)[NH3+]
1. C=CCC.[NH4+]; Ea = 48.1 ± 0.3 kcal/mol; energy change +21.2 ± 0.4 kcal/mol
2. CCCC[NH3+]; Ea = 55.4 ± 0.4 kcal/mol; energy change +4.5 ± 0.3 kcal/mol
3. CC.CC=[NH2+]; Ea = 76.0 ± 0.4 kcal/mol; energy change +20.4 ± 0.3 kcal/mol
4. C.CCC=[NH2+]; Ea = 76.4 ± 0.4 kcal/mol; energy change +17.6 ± 0.3 kcal/mol
5. CCC(C)=[NH2+].[H][H]; Ea = 78.4 ± 0.4 kcal/mol; energy change +22.7 ± 0.3 kcal/mol